Computed reactions and their energies (gas phase, electronic energies; products apart; ±0.03 eV)

reaction, reaction energy (eV)
CC/N=C(\CC)SCO >> C=O.CCNC(=S)CC  +0.42
CC/N=C(\CC)SCO >> C=C.CCC(=N)SCO  +0.89
CC/N=C(\CC)SCO >> C.C=N/C(=C/C)SCO  +1.17
CC/N=C(\CC)SCO >> C.C=C(/N=C/C)SCO  +0.99